Calculated reactions, lowest barriers found (gas phase, electronic energies; products apart; machine-learned potential)

C=C1[C@@H](C)[C@H](C)[C@]1(F)Cl

| product | barrier (kJ/mol) | reaction energy (kJ/mol) |
|---|---|---|
| C[C@@H]1C(F)=C(CCl)[C@H]1C | 214 ± 3 | +12 ± 3 |
| C=C1C(Cl)=C(C)C1C.F | 273 ± 3 | +52 ± 3 |
| C=C1C(F)=C(C)C1C.Cl | 309 ± 9 | +80 ± 3 |

C#C/C(CO)=N/C(=S)CNC

| product | barrier (kJ/mol) | reaction energy (kJ/mol) |
|---|---|---|
| C#CC1=NC(S)(CNC)OC1 | 110 ± 3 | -45 ± 3 |
| C=C=C=NC(=S)CNC.C=O | 213 ± 3 | +129 ± 3 |
| C=C1OC/C1=N\C(=S)CNC | 333 ± 3 | -39 ± 3 |

C/C(O)=C/C(=O)[SiH2]O

| product | barrier (kJ/mol) | reaction energy (kJ/mol) |
|---|---|---|
| CC(=O)/C=C(\O)[SiH2]O | 13 ± 2 | -4 ± 2 |
| CC1=CC(=O)[SiH](O)O1.[H][H] | 182 ± 2 | -15 ± 2 |
| C[C@@H](O)/C=C1/O[Si@@H]1O | 265 ± 2 | +53 ± 2 |
| C[C@@H](O)/C=C1/O[Si@H]1O | 277 ± 2 | +60 ± 2 |
| CC(O)=C=C(O)[SiH2]O | 314 ± 2 | +136 ± 2 |
| C=C(O)/C=C(/O)[SiH2]O | 389 ± 2 | +64 ± 2 |
| C[C@@H](O)[C@H]1O[SiH2]C1=O | 392 ± 2 | +131 ± 2 |